Calculated reactions, lowest barriers found (gas phase, no zero-point energy; relative to separate molecules; products apart, ions in contact; from a machine-learned potential)

COC(S)CC#CN=O
1. CO[C@@H]1C[C@@H](C#[N+][O-])S1; ΔE -1.35 ± 0.03 eV   activation energy 1.57 ± 0.09 eV
2. CO[C@@H]1C[C@H](C#[N+][O-])S1; ΔE -1.36 ± 0.03 eV   activation energy 1.61 ± 0.09 eV
3. C=C=CN=O.COC=S; ΔE 0.03 ± 0.03 eV   activation energy 1.72 ± 0.03 eV
4. CO.O=NC#CCC=S; ΔE 0.87 ± 0.03 eV   activation energy 1.79 ± 0.03 eV
5. CO/C=C/C#CN=O.S; ΔE 0.60 ± 0.03 eV   activation energy 2.42 ± 0.03 eV

C#COCSN.CNS
1. C=C=[O+]CSN.CN[S-]; ΔE 0.80 ± 0.09 eV   activation energy 1.13 ± 0.03 eV

C/C=C1/CCSCC1=S
1. C=CC1=C(S)CSCC1; ΔE 0.07 ± 0.03 eV   activation energy 1.18 ± 0.03 eV
2. C=C(S)/C(=C\C)CC=S; ΔE 0.96 ± 0.03 eV   activation energy 2.28 ± 0.03 eV
3. C=C[C@@]12CCSC[C@@H]1S2; ΔE 0.17 ± 0.03 eV   activation energy 2.55 ± 0.09 eV
4. C1CC2=C(CS1)SCC2; ΔE -0.74 ± 0.03 eV   activation energy 2.62 ± 0.03 eV
5. CCC1=C([S-])C=[S+]CC1; ΔE 1.01 ± 0.09 eV   activation energy 3.18 ± 0.03 eV